Calculated reactions (gas phase, electronic energies; relative to separate molecules; ±0.9 kcal/mol)

{
  "reactant": "C=C=CC(C)=S.CB1C(F)=C1F",
  "reactions_kcal_mol": [
    {
      "product": "CB1C(F)=C(F)C/C1=C\\C(C)=S",
      "barrier": 24.6
    },
    {
      "product": "C#C[C@@H](C(C)=S)[C@]1(F)B(C)[C@H]1F",
      "barrier": 48.9,
      "type": "addition"
    }
  ]
}